Computed reactions and their energies (gas phase, electronic energies; relative to separate molecules; products apart, ions in contact; from a machine-learned potential, ±0.7 kcal/mol)

Reactions of C=C/C=C/CCl.C=[N+](C)[O-]
* C=C[C@H]1CN(C)O[C@@H]1CCl, ΔE = -28.6 kcal/mol
* CN1CCC(/C=C/CCl)O1, ΔE = -28.1 kcal/mol
* CN1CC(/C=C/CCl)CO1, ΔE = -27.1 kcal/mol
* C=C[C@H]1ON(C)C[C@@H]1CCl, ΔE = -28.3 kcal/mol
* C=CC(C=C)ON(C)CCl, ΔE = -9.3 kcal/mol
Reactions of C=[N+](C)[O-].COC(=O)/C=C/CCl
* COC(=O)[C@H]1CN(C)O[C@@H]1CCl, ΔE = -32.4 kcal/mol
* C=CC(ON(C)CCl)C(=O)OC, ΔE = -10.2 kcal/mol
* C=[N+](C)OC/C=C/C(=O)OC.[Cl-], ΔE = +13.6 kcal/mol
* C=[N+]([CH2-])OC(C=C=O)CCl.CO, ΔE = +58.3 kcal/mol